Calculated relative energies of isomers, kcal/mol (gas phase, electronic energies; best shapes found; from a machine-learned potential, ±0.6 kcal/mol)

C=CN(C=O)CC(C)C < CC(C)C/N=C1/CCO1 < C=C1OCN1CC(C)C < C=C([O-])[N+](=C)CC(C)C
0.0, 18.6, 34.2, 38.3

---

C#CC(=N)CN < C#CC1(N)CN1 < C=C1N2CC12N
0.0, 15.8, 19.9